Easiest reactions found, calculated (gas phase, no zero-point energy; relative to separate molecules; products apart, ions in contact; from a machine-learned potential)

{"reactant": "C/C=N\\NCO.FC1=C(S)CO1", "reactions_ev": [{"product": "C/C=N\\[N-]CO.FC1OCC1=[SH+]", "barrier": 2.3, "reaction_energy": 1.83, "error": 0.09, "type": "hydrogen transfer between molecules"}]}

---

{"reactant": "CC(=N)C(=O)OCO", "reactions_ev": [{"product": "C=O.CC(=N)C(=O)O", "barrier": 1.04, "reaction_energy": 0.74, "error": 0.02, "type": "loss of formaldehyde"}, {"product": "CC#N.OCO.[C-]#[O+]", "barrier": 2.97, "reaction_energy": 0.87, "error": 0.02}, {"product": "C=C(N)C(=O)OCO", "barrier": 3.04, "reaction_energy": 0.04, "error": 0.02, "type": "[1,3] hydrogen shift"}]}

---

{"reactant": "CC(C)C(=C=N)C(C)O", "reactions_ev": [{"product": "CC(C)C#CN.CC=O", "barrier": 1.86, "reaction_energy": 1.15, "error": 0.03, "type": "loss of acetaldehyde"}, {"product": "C/C=C(\\C#N)C(C)C.O", "barrier": 2.1, "reaction_energy": -0.72, "error": 0.03, "type": "loss of water"}, {"product": "CC(C)C=C=N.CC=O", "barrier": 2.81, "reaction_energy": 0.64, "error": 0.03, "type": "loss of acetaldehyde"}, {"product": "C=CC.CC(O)C#CN", "barrier": 2.84, "reaction_energy": 1.67, "error": 0.03, "type": "loss of propene"}, {"product": "C=CC(=C=N)C(C)C.O", "barrier": 2.98, "reaction_energy": 0.51, "error": 0.03, "type": "loss of water"}, {"product": "CC(C)[C@H](C#N)[C@H](C)O", "barrier": 2.99, "reaction_energy": -1.17, "error": 0.03}, {"product": "CC(=N)/C(=C/O)C(C)C", "barrier": 3.22, "reaction_energy": -0.54, "error": 0.03, "type": "[1,3] shift of a group"}, {"product": "C.CC(C)C(=C=N)C=O", "barrier": 3.84, "reaction_energy": 0.21, "error": 0.03, "type": "loss of methane"}]}

---

{"reactant": "C/C(C=S)=C(\\N)SCO", "reactions_ev": [{"product": "C=O.CC(C=S)C(N)=S", "barrier": 1.34, "reaction_energy": 0.67, "error": 0.03, "type": "loss of formaldehyde"}, {"product": "C/C(=C\\S)C(=N)SCO", "barrier": 2.66, "reaction_energy": 0.07, "error": 0.03, "type": "[1,5] hydrogen shift"}, {"product": "CC12[CH-][S+]1OCSC2N", "barrier": 3.28, "reaction_energy": 2.43, "error": 0.03}]}

---

{"reactant": "CC(=O)OC(C)(S)CBr", "reactions_ev": [{"product": "CC(=O)O.CC(=S)CBr", "barrier": 1.08, "reaction_energy": 0.57, "error": 0.03, "type": "loss of acetic acid"}, {"product": "C/C(S)=C\\Br.CC(=O)O", "barrier": 2.1, "reaction_energy": 0.71, "error": 0.03, "type": "loss of acetic acid"}, {"product": "C=C(S)CBr.CC(=O)O", "barrier": 2.11, "reaction_energy": 0.71, "error": 0.03, "type": "loss of acetic acid"}, {"product": "CC(=O)CBr.CC(=O)S", "barrier": 2.2, "reaction_energy": 0.78, "error": 0.03}]}

---

{"reactant": "CC(=O)C1CC1=N", "reactions_ev": [{"product": "CC1=CCC(=N)O1", "barrier": 1.35, "reaction_energy": -1.3, "error": 0.02, "type": "[1,3] shift of a group"}, {"product": "C/C(O)=C/C=C=N", "barrier": 1.64, "reaction_energy": -0.18, "error": 0.02}, {"product": "C=C([O-])C1CC1=[NH2+]", "barrier": 2.28, "reaction_energy": 2.1, "error": 0.02, "type": "[1,5] hydrogen shift"}, {"product": "C/C(O)=C1\\CC1=N", "barrier": 2.85, "reaction_energy": 0.69, "error": 0.02, "type": "[1,3] hydrogen shift"}, {"product": "CC(=O)C(C)C#N", "barrier": 3.42, "reaction_energy": -1.56, "error": 0.02}]}

---

{"reactant": "O=C(F)C1BC1", "reactions_ev": [{"product": "FC1=CCBO1", "barrier": 0.1, "reaction_energy": -1.72, "error": 0.02, "type": "[1,3] shift of a group"}, {"product": "O=C=CCBF", "barrier": 0.13, "reaction_energy": -1.73, "error": 0.02}, {"product": "B/C=C/C(=O)F", "barrier": 1.51, "reaction_energy": -0.33, "error": 0.02}, {"product": "[OH+]=C(F)C1[BH-]=C1", "barrier": 1.6, "reaction_energy": 1.26, "error": 0.02, "type": "[1,4] hydrogen shift"}, {"product": "C=CBC(=O)F", "barrier": 2.05, "reaction_energy": -0.57, "error": 0.02}, {"product": "F.O=C=C1BC1", "barrier": 2.4, "reaction_energy": 0.98, "error": 0.02, "type": "loss of hydrogen fluoride"}]}

---

{"reactant": "C=C/N=N\\S.C[C@H](N)[C@@H](S)Br", "reactions_ev": [{"product": "C=C/N=N\\S[C@@H](Br)[C@H](C)N.S", "barrier": 1.55, "reaction_energy": -0.13, "error": 0.03}, {"product": "C=C[N-]NS.CC(N)C(=[SH+])Br", "barrier": 2.0, "reaction_energy": 1.87, "error": 0.09, "type": "hydrogen transfer between molecules"}]}